Calculated relative energies of isomers, kcal/mol (gas phase, no zero-point energy; best shapes found)

NS/C=C/C1=NNCC1  0.0
C=CC(/C=C/SN)=N\N  15.5 ± 0.6
N=NC1(/C=C/SN)CC1  30.1 ± 0.6

---

C[C@@]1(C=O)CCC[C@H]1N  0.0
C[C@H]1CC[C@H](C=O)[C@H]1N  0.3 ± 0.6
C[C@]1(C=N)CCC[C@@H]1O  2.5 ± 0.6
C[C@@H]1CC[C@@H](C=N)[C@@H]1O  3.8 ± 0.6
C[C@@]12CC[C@@H]([C@H]1N)[C@@H]2O  14.4 ± 0.6

---

C=C/C=C/Br  0.0
BrC1C=CC1  8.8 ± 0.3
C/C=C\[C]Br  54.3 ± 2.0

---

CC1(C)CC(=N)N=CN1  0.0
CC1CN=C(NC=N)C1  5.6 ± 0.6
CC1CNC=NC(=N)C1  10.3 ± 0.6
C=C(C)CC(=N)NC=N  18.3 ± 0.6
C=C(C)C/C(N)=N\C=N  20.3 ± 0.6